Lowest calculated barriers found (gas phase, no zero-point energy; reactants and products apart; closed-shell steps only; from a machine-learned potential)

C=NC(F)(SC=O)C(=O)SN

| product | barrier (kcal/mol) | reaction energy (kcal/mol) |
|---|---|---|
| C=[N+](C=O)C(F)([S-])C(=O)SN | 25.6 ± 0.8 | +19.6 ± 0.8 |
| NSC(=O)/C(F)=N/COC=S | 29.2 ± 0.8 | +1.2 ± 0.8 |
| C/N=C(\F)C(=O)SN.O=C=S | 35.0 ± 0.8 | -22.3 ± 0.8 |
| NSC1(F)OCN=C1SC=O | 37.6 ± 0.8 | -4.3 ± 0.8 |
| C/N=C(/F)C(=O)SN.O=C=S | 40.8 ± 0.8 | -18.7 ± 0.8 |
| C=N/C(F)=C(/O)SN.O=C=S | 52.4 ± 0.8 | -3.3 ± 0.8 |
| NSC(=O)/C(F)=N\CSC=O | 56.5 ± 0.8 | -7.3 ± 0.8 |

CC(=O)OO.NO

| product | barrier (kcal/mol) | reaction energy (kcal/mol) |
|---|---|---|
| CC(=O)NO.OO | 35.1 ± 0.5 | +3.0 ± 0.5 |
| CC(O)(NO)OO | 36.1 ± 0.5 | -2.6 ± 0.5 |
| CC(O)(ON)OO | 36.3 ± 0.5 | -2.7 ± 0.5 |
| CC(=O)ON.OO | 43.7 ± 0.5 | +2.4 ± 0.5 |

O=C(Cc1ccc(C(F)(F)F)cc1)OO

| product | barrier (kcal/mol) | reaction energy (kcal/mol) |
|---|---|---|
| O=C=Cc1ccc(C(F)(F)F)cc1.OO | 74.9 ± 1.1 | +37.9 ± 1.1 |

CC(=O)C(O)O.NC1C2=C1[SiH2]2

| product | barrier (kcal/mol) | reaction energy (kcal/mol) |
|---|---|---|
| CC(O)(NC1C2=C1[SiH2]2)C(O)O | 24.0 ± 0.8 | -15.1 ± 0.8 |

C/C=C(\F)SCC

| product | barrier (kcal/mol) | reaction energy (kcal/mol) |
|---|---|---|
| C=C.CCC(F)=S | 45.0 ± 0.5 | +17.5 ± 0.5 |
| C/C=C/F.CC=S | 79.2 ± 2.1 | +24.0 ± 0.5 |

CC(=O)OO.c1ccncc1

| product | barrier (kcal/mol) | reaction energy (kcal/mol) |
|---|---|---|
| C1=C[C@H]2O[C@H]2N=C1.CC(=O)O | 30.8 ± 0.8 | -21.4 ± 0.8 |
| C[C@]1(OO)O[C@H]2C=C[C@@H]1C=N2 | 50.2 ± 0.9 | +30.2 ± 0.8 |
| C[C@]1(OO)O[C@@H]2C=C[C@H]1N=C2 | 56.7 ± 0.8 | +33.8 ± 0.8 |

CC1C=NC=N1.N=CC(O)F

| product | barrier (kcal/mol) | reaction energy (kcal/mol) |
|---|---|---|
| Cc1cn([C@H](N)[C@@H](O)F)cn1 | 17.5 ± 0.8 | -37.2 ± 0.8 |
| C[C@H]1[C@@H]2N=CN1N[C@H]2[C@H](O)F | 32.4 ± 0.8 | +8.3 ± 0.8 |
| C[C@H]1NC=N[C@H]1C(=N)[C@@H](O)F | 53.2 ± 0.8 | -24.0 ± 0.8 |

Cc1ccc(C(C=O)CCO)cc1

| product | barrier (kcal/mol) | reaction energy (kcal/mol) |
|---|---|---|
| C=O.Cc1ccc(C(C)C=O)cc1 | 93.8 ± 0.5 | +19.4 ± 0.5 |